Calculated reaction energies (electronic energies, gas phase; relative to separate molecules; products apart, ions in contact; closed-shell steps only; ±0.02 eV)

C[CH:1](C#[C:2]ON)[O:3]C#[C:4]F → C[CH:1]=C=[C:2](ON)[C:4](F)=C=[O:3] ([3,3] sigmatropic shift): broken C1–O3; formed C2–C4; ΔE -2.46 eV

NOC#C[CH:2]([CH3:1])[O:3]C#[C:4]F → F[CH:4]=C=[O:3].NOC#C[CH:2]=[CH2:1] (fragmentation): broken C1–H5, C2–O3; formed C4–H5; ΔE -0.86 eV

CC(C(F)F)=[C:1]=O.C[S+](C)[CH2-:2] → C/C(C(F)F)=[C:1](\[O-])[CH2:2][S+](C)C (addition): formed C1–C2; ΔE -1.45 eV

CC(=C=O)[CH:1](F)[F:2].C[S+](C)[CH2-:3] → CC(=C=O)[CH:1](F)[CH2:3][S+](C)C.[F-:2] (substitution at carbon): broken C1–F2; formed C1–C3; ΔE -1.12 eV

CCC(CN)([NH2:1])[CH2:2]N → CCC(CN)([NH3+:1])[CH-:2]N ([1,3] hydrogen shift): broken C2–H3; formed N1–H3; ΔE 2.72 eV

C[CH2:1][C:2](CN)(CN)[NH2:3] → C[CH3:1].NC[C:2](CN)=[NH:3] (loss of ethane): broken C1–C2, N3–H4; formed C1–H4; ΔE 0.69 eV

C[CH2:1][C:2](N)(CN)[CH2:3]N → C/[CH:1]=[C:2](\N)CN.N[CH3:3] (loss of methylamine): broken C1–H4, C2–C3; formed C3–H4; ΔE 0.93 eV

C[CH2:1][C:2](N)(CN)[CH2:3]N → C[CH3:1].NC/[C:2](N)=[CH:3]/N (loss of ethane): broken C1–C2, C3–H4; formed C1–H4; ΔE 0.74 eV

CC[C:1](CN)([NH2:2])[CH2:3]N → CC[C:1](CN)=[NH:2].N[CH3:3] (loss of methylamine): broken C1–C3, N2–H4; formed C3–H4; ΔE 0.81 eV

NC[C:3](CN)([CH2:2][CH3:1])[NH2:4] → NC[C:3](CN)([CH3:1])[CH2:2][NH2:4] (rearrangement): broken C1–C2, C3–N4; formed C1–C3, C2–N4; ΔE 0.04 eV

C[CH:3](C([SiH2]N)=[O:4])[PH:2][CH3:1] → C/[CH:3]=C(/[SiH2]N)[OH:4].[CH2:1]=[PH:2] (fragmentation): broken C1–H5, P2–C3; formed O4–H5; ΔE 1.48 eV

C[PH:1][CH:2](C)[C:3](=O)[SiH2]N → C/[P:1]=[CH:2]\C.N[SiH2][CH:3]=O (fragmentation): broken P1–H4, C2–C3; formed C3–H4; ΔE 1.44 eV

C[PH:1][CH:2](C)C([SiH2]N)=[O:3] → C[PH:1][O:3]/C([SiH2]N)=[CH:2]/C ([1,3] shift of a group): broken P1–C2; formed P1–O3; ΔE 0.14 eV

CC([PH:1]C)[C:2]([SiH2]N)=[O:3] → C[C@@H]1[P:1](C)[C@:2]1([SiH2]N)[OH:3] (rearrangement): broken P1–H4; formed P1–C2, O3–H4; ΔE 0.35 eV